Isomers by computed energy, kcal/mol (gas phase, electronic energies; best shapes found; machine-learned potential, ±0.6 kcal/mol)

| isomer | energy |
|---|---|
| C[C@@]1(N)NCCO[C@H]1S | 0.0 |
| CC(=N)NCCOCS | 5.9 |
| C=CN[C@@](C)(N)[C@@H](O)S | 8.2 |
| CC(=N)C(S)OCCN | 11.0 |
| CC(N)NCCOC=S | 11.0 |
| CC(N)(C=S)NCCO | 13.9 |
| CC1([NH3+])NCCO[C-]1S | 63.3 |

---

| isomer | energy |
|---|---|
| C=C(C#N)C(F)=S | 0.0 |
| C=NC(F)=C=C=S | 36.3 |
| C=NC#CC(F)=S | 41.0 |
| FC1=C=C=NCS1 | 61.9 |
| FC(S)=C=C1C=N1 | 74.6 |